Calculated reaction energies (gas phase, no zero-point energy; relative to separate molecules; closed-shell steps only; machine-learned potential, ±3 kJ/mol)

Reactions of C1=CCC=C1.CC(C)CBr
1. CC(C)[C@@H](Br)[C@@H]1C=CCC1; ΔE = -86 kJ/mol  (addition)
2. C[C@@H](CBr)C[C@H]1C=CCC1; ΔE = -74 kJ/mol  (addition)
3. CC(C)C[C@@H]1C=C[C@H](Br)C1; ΔE = -85 kJ/mol
4. CC(C)(CBr)C1CC=CC1; ΔE = -80 kJ/mol  (addition)